Calculated reactions, lowest barriers found (gas phase, no zero-point energy; products apart; closed-shell steps only; machine-learned potential, ±2 kJ/mol)

CN(C)CC(=O)Oc1ccccc1

| product | barrier (kJ/mol) | reaction energy (kJ/mol) |
|---|---|---|
| C=C(O)Oc1ccccc1.C=NC | 308 | 157 |
| CN(C)CC(=O)O.c1ccccc#1 | 405 | 307 |

* * *

O=C(CC1CCC1)Oc1ccccc1

| product | barrier (kJ/mol) | reaction energy (kJ/mol) |
|---|---|---|
| O=C=CC1CCC1.Oc1ccccc1 | 299 | 145 |

* * *

CC(=O)CCC(=O)Oc1ccccc1

| product | barrier (kJ/mol) | reaction energy (kJ/mol) |
|---|---|---|
| CC1=CCC(O)(Oc2ccccc2)O1 | 205 | 71 |
| CC(=O)CCC(=O)O.c1ccccc#1 | 324 | 314 |
| C.O=C=CCC(=O)Oc1ccccc1 | 380 | 126 |